Loss of hydrogen cyanide, calculated reaction energy (gas phase, no zero-point energy; products apart; closed-shell steps only; ±0.6 kcal/mol)

(reaction energy; kcal/mol)
CC(C)(C=N)C1=CC1 | C#N.CC(C)=C1CC1 | -7
C=C=C(C)C(C=N)CN | C#N.C=C/C(C)=C\CN | -4
NP/N=C\F | C#N.NPF | -7
C=C(C)N/C(C)=C/CC=N | C#N.C=CC(C)NC(=C)C | 12
C/C=C(\C)C(CC=O)OC=N | C#N.C/C=C(\C)C(O)CC=O | 12
CCSC(C=N)C1CC1 | C#N.CCSCC1CC1 | 10
CPC/C(F)=C/C=N | C#N.C=C(F)CPC | 14